Easiest reactions found, calculated (electronic energies, gas phase; products apart; machine-learned potential)

CC(C)C/N=C\Cl
  Cl.[C-]#[N+]CC(C)C   ΔE = 71 ± 2 kJ/mol, barrier 144 ± 2 kJ/mol


CCC(O)OC
  CCC=O.CO   ΔE = 60 ± 1 kJ/mol, barrier 191 ± 1 kJ/mol
  C/C=C\OC.O   ΔE = 82 ± 1 kJ/mol, barrier 282 ± 1 kJ/mol
  C/C=C/OC.O   ΔE = 76 ± 1 kJ/mol, barrier 284 ± 1 kJ/mol
  O.[CH2-]/[O+]=C/CC   ΔE = 294 ± 1 kJ/mol, barrier 330 ± 1 kJ/mol
  CCC(=O)OC.[H][H]   ΔE = 32 ± 1 kJ/mol, barrier 330 ± 1 kJ/mol
  CC.COC=O   ΔE = 3 ± 1 kJ/mol, barrier 349 ± 1 kJ/mol
  COCC(C)O   ΔE = 25 ± 1 kJ/mol, barrier 441 ± 1 kJ/mol


C#COC1CC1
  C1=CC1.C=C=O   ΔE = 32 ± 1 kJ/mol, barrier 189 ± 1 kJ/mol
  C=CCC=C=O   ΔE = -197 ± 1 kJ/mol, barrier 196 ± 1 kJ/mol
  O=C=CC1CC1   ΔE = -176 ± 1 kJ/mol, barrier 284 ± 1 kJ/mol
  C#CO/C=C/C   ΔE = -41 ± 1 kJ/mol, barrier 298 ± 8 kJ/mol
  C#COCC=C   ΔE = -27 ± 1 kJ/mol, barrier 304 ± 1 kJ/mol
  C#CO.C1=CC1   ΔE = 173 ± 1 kJ/mol, barrier 331 ± 1 kJ/mol
  C=C1O[C@H]2C[C@@H]12   ΔE = -80 ± 1 kJ/mol, barrier 366 ± 8 kJ/mol


FC(F)(F)OC1CCO1
  FC1CCO1.O=C(F)F   ΔE = 38 ± 3 kJ/mol, barrier 196 ± 3 kJ/mol
  C=C.O=COC(F)(F)F   ΔE = 6 ± 3 kJ/mol, barrier 247 ± 3 kJ/mol
  C=COC(F)(F)F.C=O   ΔE = 71 ± 3 kJ/mol, barrier 286 ± 3 kJ/mol
  FC(F)(F)OC1COC1   ΔE = 31 ± 3 kJ/mol, barrier 337 ± 3 kJ/mol
  OC/C=C/OC(F)(F)F   ΔE = -9 ± 3 kJ/mol, barrier 373 ± 3 kJ/mol